Computed reactions, easiest found (gas phase, electronic energies; reactants and products apart; closed-shell steps only)

**FC1=NCSC1.N=CPCN**
- NCPC(N)N1CSC=C1F: barrier 29.2 ± 0.8 kcal/mol, reaction energy -3.4 ± 0.8 kcal/mol
- NCP/C=N/C1(F)CSCN1: barrier 36.5 ± 0.8 kcal/mol, reaction energy -17.2 ± 0.8 kcal/mol
- NCP[C@H](N)[C@]1(F)CSC=N1: barrier 38.9 ± 0.8 kcal/mol, reaction energy -27.0 ± 0.8 kcal/mol
- N=CP(CN)N1CSCC1F: barrier 69.3 ± 0.8 kcal/mol, reaction energy -26.9 ± 0.8 kcal/mol

**CCCN(CC)SC**
- C=S.CCCNCC: barrier 52.2 ± 0.6 kcal/mol, reaction energy 19.2 ± 0.6 kcal/mol
- C=C.CCCNSC: barrier 74.6 ± 0.6 kcal/mol, reaction energy 21.9 ± 0.6 kcal/mol
- C=CC.CCNSC: barrier 76.7 ± 0.6 kcal/mol, reaction energy 19.2 ± 0.6 kcal/mol
- CCNCCCSC: barrier 79.6 ± 0.6 kcal/mol, reaction energy -6.8 ± 0.6 kcal/mol

**CSC1(C)CC1=C=C=O**
- C=C(C#C[O-])/C(C)=[S+]/C: barrier 27.7 ± 0.7 kcal/mol, reaction energy 16.7 ± 2.2 kcal/mol
- C=S.CC1=C(C=C=O)C1: barrier 43.8 ± 0.6 kcal/mol, reaction energy 23.8 ± 0.6 kcal/mol
- CS/C(C)=C\C#CC=O: barrier 87.3 ± 0.7 kcal/mol, reaction energy -18.6 ± 0.6 kcal/mol

**C#CCC(=O)C(N)CC**
- C#CC[C@]1(O)N[C@H]1CC: barrier 57.3 ± 0.6 kcal/mol, reaction energy 16.9 ± 0.6 kcal/mol
- CCC(N)c1ccco1: barrier 60.2 ± 0.6 kcal/mol, reaction energy -29.9 ± 0.6 kcal/mol
- C#C/C=C(/O)C(N)CC: barrier 62.7 ± 0.6 kcal/mol, reaction energy 5.3 ± 0.6 kcal/mol
- CC[C@H](N)[C@@H]1C=C=CO1: barrier 65.3 ± 0.6 kcal/mol, reaction energy 40.4 ± 0.6 kcal/mol
- CC[C@H](N)[C@H]1C=C=CO1: barrier 66.5 ± 0.6 kcal/mol, reaction energy 41.8 ± 0.6 kcal/mol
- C#CC/C(O)=C(\N)CC: barrier 72.2 ± 0.6 kcal/mol, reaction energy 10.0 ± 0.6 kcal/mol
- C=C=C.CCC(N)=C=O: barrier 72.2 ± 0.6 kcal/mol, reaction energy 32.0 ± 0.6 kcal/mol
- CCC1NC=CCC1=O: barrier 82.8 ± 0.6 kcal/mol, reaction energy -31.9 ± 0.6 kcal/mol
- C=C1CC(=O)C(CC)N1: barrier 82.8 ± 0.6 kcal/mol, reaction energy -32.0 ± 0.6 kcal/mol

**C=C1CN=C1P.CSS/C=C/O**
- CSS[C@H](C=O)[C@]1(C)CN=C1P: barrier 25.1 ± 0.8 kcal/mol, reaction energy -34.4 ± 0.8 kcal/mol
- C=C1CN(C(O)CSSC)C1=P: barrier 26.7 ± 0.8 kcal/mol, reaction energy -28.2 ± 0.8 kcal/mol
- C=C1CN(C(CO)SSC)C1=P: barrier 33.9 ± 0.8 kcal/mol, reaction energy -22.3 ± 0.8 kcal/mol
- CSS/C=C/OC1(C)CN=C1P: barrier 49.3 ± 0.9 kcal/mol, reaction energy -19.1 ± 0.8 kcal/mol

**C/C=C(\CON)C(C)(C)O**
- C=C(CC)C(C)(C)O.N=O: barrier 47.5 ± 0.7 kcal/mol, reaction energy 24.1 ± 0.7 kcal/mol
- C=C(C)/C(=C/C)CON.O: barrier 70.3 ± 0.7 kcal/mol, reaction energy 13.0 ± 0.7 kcal/mol
- CCC(C)(CON)C(C)=O: barrier 70.7 ± 0.7 kcal/mol, reaction energy -12.9 ± 0.7 kcal/mol
- C.C/C=C(\CON)C(C)=O: barrier 85.9 ± 0.7 kcal/mol, reaction energy 5.3 ± 0.7 kcal/mol

**O=C=C=C1[C@H](F)CP[C@H]1F**
- O=C=C[C@@]12[C@H](F)CP1[C@H]2F: barrier 52.5 ± 2.1 kcal/mol, reaction energy -6.1 ± 0.7 kcal/mol
- F.O=C=C=C1C=PCC1F: barrier 53.2 ± 0.7 kcal/mol, reaction energy -0.6 ± 0.7 kcal/mol
- O=C=C[C@]12[C@H](F)CP1[C@H]2F: barrier 54.6 ± 2.1 kcal/mol, reaction energy -6.2 ± 0.7 kcal/mol
- F.O=C=C=C1C=CPC1F: barrier 56.7 ± 0.7 kcal/mol, reaction energy 6.7 ± 0.7 kcal/mol
- C=PC(F)/C(C=C=O)=C\F: barrier 66.0 ± 2.1 kcal/mol, reaction energy 5.0 ± 0.7 kcal/mol
- OC#C[C@@]12[C@H](F)CP1[C@H]2F: barrier 66.8 ± 0.7 kcal/mol, reaction energy 23.9 ± 0.7 kcal/mol

**C=C(CO)NC(C)(O)CC**
- CC(=N)CO.CCC(C)=O: barrier 31.7 ± 0.7 kcal/mol, reaction energy 2.3 ± 0.7 kcal/mol
- C=C(N)CO.CCC(C)=O: barrier 40.1 ± 0.7 kcal/mol, reaction energy 8.0 ± 0.7 kcal/mol
- C=C(CO)N/C(C)=C/C.O: barrier 58.6 ± 0.7 kcal/mol, reaction energy 16.4 ± 0.7 kcal/mol
- CCC(C)(O)/N=C(/C)CO: barrier 65.5 ± 0.7 kcal/mol, reaction energy -0.7 ± 0.7 kcal/mol
- C=C(N)CO.C=C(O)CC: barrier 75.0 ± 0.7 kcal/mol, reaction energy 19.6 ± 0.7 kcal/mol

**CC/C=C(/C)CCC**
- C=C.C=C(C)CCC: barrier 59.9 ± 0.3 kcal/mol, reaction energy 26.0 ± 0.3 kcal/mol
- CC[C@H]1CCC[C@H]1C: barrier 106.2 ± 0.3 kcal/mol, reaction energy -13.1 ± 0.3 kcal/mol

**CN[Si]1(C)C(C)=C=C1O**
- CN[Si]1(C)C(=O)C=C1C: barrier 19.5 ± 0.6 kcal/mol, reaction energy -56.7 ± 0.6 kcal/mol

**CC(=O)N1CS1.CNNC=N**
- C1NS1.CC(=O)N(C)NC=N: barrier 32.2 ± 0.8 kcal/mol, reaction energy -5.0 ± 0.8 kcal/mol
- CNN/C=N\C(C)(O)N1CS1: barrier 35.1 ± 0.8 kcal/mol, reaction energy -0.1 ± 0.8 kcal/mol
- CN/N=C\NC(C)(O)N1CS1: barrier 39.2 ± 0.8 kcal/mol, reaction energy -6.1 ± 0.8 kcal/mol

**BC(=C)SC.C[C@H]1O[C@H](O)S1**
- C[S+]1[BH2-]C1CCC1OC(O)S1: barrier 78.7 ± 2.1 kcal/mol, reaction energy -28.9 ± 0.8 kcal/mol